Reactions found by calculation (electronic energies, gas phase; products apart; closed-shell steps only; from a machine-learned potential)

[SiH3]/C=C/C(=[CH2:1])[CH2:2][O:3][CH3:4] → [O:3]=[CH2:4].[SiH3]/C=C/C([CH3:1])=[CH2:2] (loss of formaldehyde): broken C2-O3, C4-H5; formed C1-H5; barrier 210 ± 2 kJ/mol; ΔE +29 ± 2 kJ/mol

[SiH3]/[CH:2]=C/C(CO[CH3:3])=[CH2:1] → [SiH3][CH2:2]/C=C1/CO[CH2:3][CH2:1]1 (rearrangement): broken C3-H4; formed C1-C3, C2-H4; barrier 288 ± 9 kJ/mol; ΔE -66 ± 2 kJ/mol

CCC(/C=[CH:2]/CN)=[CH2:1] → CCC1=C[CH:2](CN)[CH2:1]1 (ring closure (ring of 4)): formed C1-C2; barrier 193 ± 2 kJ/mol; ΔE +40 ± 2 kJ/mol

C=C(/C=[CH:1]/C[NH2:2])CC → C=C(/C=[C-:1]/C[NH3+:2])CC ([1,3] hydrogen shift): broken C1-H3; formed N2-H3; barrier 295 ± 2 kJ/mol; ΔE +289 ± 2 kJ/mol

NC/C=C/[C:2](C[CH3:3])=[CH2:1] → NC/C=C/[C:2]1([CH3:1])C[CH2:3]1 (rearrangement): broken C3-H4; formed C1-H4, C2-C3; barrier 322 ± 9 kJ/mol; ΔE +40 ± 2 kJ/mol

CCC(/C=C/[CH2:2]N)=[CH2:1] → CC/C(=C\C=[CH:2]\N)[CH3:1] ([1,5] hydrogen shift): broken C2-H3; formed C1-H3; barrier 359 ± 2 kJ/mol; ΔE -27 ± 2 kJ/mol

CP(C)/[CH:2]=C\C(CO)=[CH2:1] → CP(C)[CH:2]1C=C(CO)[CH2:1]1 (ring closure (ring of 4)): formed C1-C2; barrier 192 ± 3 kJ/mol; ΔE +38 ± 3 kJ/mol

C=[C:1](/C=C\P(C)C)[CH2:2][OH:3] → C=[CH:1]/C=C\P(C)C.[CH2:2]=[O:3] (loss of formaldehyde): broken C1-C2, O3-H4; formed C1-H4; barrier 393 ± 3 kJ/mol; ΔE +81 ± 3 kJ/mol

C(/C=C\c1scc[cH:2]1)=[CH2:1] → C1=C[CH2:1][CH:2]2C=CSC2=C1 (ring closure (ring of 6)): formed C1-C2; barrier 154 ± 3 kJ/mol; ΔE -3 ± 3 kJ/mol

C=[CH:1]/C=C\c1scc[cH:2]1 → C=[C:1]=C/C=C1/SC=C[CH2:2]1 ([1,5] hydrogen shift): broken C1-H3; formed C2-H3; barrier 222 ± 3 kJ/mol; ΔE +131 ± 3 kJ/mol

C(/C=C\[c:2]1ccc[s:3]1)=[CH2:1] → C1=[C:2]=C/C=C/[CH2:1][S:3]/C=C\1 ([1,5] shift of a group): broken C2-S3; formed C1-S3; barrier 366 ± 9 kJ/mol; ΔE +248 ± 3 kJ/mol

CSC(/C=C\[CH2:2]N)=[CH2:1] → CS/C(=C/C=[CH:2]/N)[CH3:1] ([1,5] hydrogen shift): broken C2-H3; formed C1-H3; barrier 137 ± 2 kJ/mol; ΔE -40 ± 2 kJ/mol

CS[C:2](/C=C\C[NH2:3])=[CH2:1] → CS[C:2]1([CH3:1])C=CC[NH:3]1 (rearrangement): broken N3-H4; formed C1-H4, C2-N3; barrier 224 ± 2 kJ/mol; ΔE -61 ± 2 kJ/mol

CC(=O)[NH:4]C(=[CH2:1])/[CH:2]=[CH:3]/C → CC(=O)/[N:4]=C1\[CH2:1][CH:2]1[CH2:3]C (rearrangement): broken N4-H5; formed C1-C2, C3-H5; barrier 280 ± 3 kJ/mol; ΔE +117 ± 3 kJ/mol

C=C(NC([CH3:3])=[O:4])/[CH:1]=[CH:2]/C → C=C1NC(=[CH2:3])[O:4][CH:2](C)[CH2:1]1 (rearrangement): broken C3-H5; formed C1-H5, C2-O4; barrier 324 ± 3 kJ/mol; ΔE +52 ± 3 kJ/mol

C=C(/C=C/C)[NH:1][C:2](=O)[CH3:3] → C=C(/C=C/C)[NH2:1].O=[C:2]=[CH2:3] (loss of ketene): broken N1-C2, C3-H4; formed N1-H4; barrier 329 ± 3 kJ/mol; ΔE +156 ± 3 kJ/mol

C/[CH:2]=C/C(N[C:3](C)=[O:4])=[CH2:1] → C[C@H:2]1C=C2N[C@@:3]1(C)[O:4][CH2:1]2 (rearrangement): formed C1-O4, C2-C3; barrier 341 ± 3 kJ/mol; ΔE +268 ± 3 kJ/mol

C=C(/C=C/C)[NH:1][C:2](=O)[CH3:3] → C=C(/C=C/C)[N:1]=[C:2]=O.[CH4:3] (loss of methane): broken N1-H4, C2-C3; formed C3-H4; barrier 351 ± 3 kJ/mol; ΔE +57 ± 3 kJ/mol

C#CC(/C=C\[N:2](C)[CH3:3])=[CH2:1] → C#C/C(=C/C=[N:2]/C)[CH2:1][CH3:3] ([1,5] shift of a group): broken N2-C3; formed C1-C3; barrier 248 ± 3 kJ/mol; ΔE -65 ± 3 kJ/mol

C(/C=C\c1occ[cH:2]1)=[CH2:1] → C1=C[CH2:1][CH:2]2C=COC2=C1 (ring closure (ring of 6)): formed C1-C2; barrier 151 ± 2 kJ/mol; ΔE -5 ± 2 kJ/mol

C(/C=[CH:1]\[c:3]1occ[cH:4]1)=[CH2:2] → C1=C[C@H:4]2[C@@H:1]3C=C[CH2:2][C@@:3]32O1 (rearrangement): formed C1-C4, C2-C3; barrier 218 ± 9 kJ/mol; ΔE +51 ± 2 kJ/mol

C(=C/[c:3]1cc[cH:4]o1)/[CH:1]=[CH2:2] → C1=C[C@@:3]23C=C[C@@H:4](O2)[CH2:2][C@H:1]13 (rearrangement): formed C1-C3, C2-C4; barrier 344 ± 2 kJ/mol; ΔE +277 ± 2 kJ/mol